Loss of hydrogen fluoride, calculated barrier and reaction energy (gas phase, no zero-point energy; products apart, ions in contact; closed-shell steps only)

barrier, reaction energy in eV
FC(CP)CS → F.P/C=C\CS: 2.60 ± 0.02, 0.65 ± 0.02
NC1(F)NC(CO)=C1F → F.NC1=NC(CO)=C1F: 1.76 ± 0.03, 1.28 ± 0.03
NCC(Br)(CS)C(=O)F → F.O=C1NCC1(Br)CS: 2.02 ± 0.03, 0.51 ± 0.03
C/C(F)=C(\CF)C(O)P → C=C=C(CF)C(O)P.F: 2.93 ± 0.03, 1.18 ± 0.03
CC1=NC(=C=S)C(C)(F)C1 → C=C1CC(C)=NC1=C=S.F: 2.32 ± 0.03, 0.61 ± 0.03
C/[O+]=C/CF → C=C=[O+]C.F: 3.02 ± 0.02, 0.61 ± 0.02
C[C@@](F)(CN)C[Si@H](N)F → C/C(=C\[SiH](N)F)CN.F: 2.28 ± 0.03, 0.77 ± 0.03
CN(F)C=C=C=N → CN=C=C=C=N.F: 2.52 ± 0.02, -1.66 ± 0.02
C[C@@](F)(CN)C[Si@H](N)F → C/C(=C/N)C[SiH](N)F.F: 2.56 ± 0.03, 0.53 ± 0.03
C#CCC1C[NH+]1[B-](F)(F)F → C#CCC1CN1B(F)F.F: 2.11 ± 0.03, 1.78 ± 0.03
C=CC(F)CN(C)CO → C=C=CCN(C)CO.F: 3.26 ± 0.03, 1.04 ± 0.03
CC1=C(F)C(F)CCC1 → CC1=C(F)C=CCC1.F: 2.48 ± 0.03, 0.47 ± 0.03
N=C1CC(F)N1 → F.N=C1C=CN1: 2.50 ± 0.02, 1.34 ± 0.02
C/C(F)=C(\CF)C(O)P → C=C(F)C(=C)C(O)P.F: 2.53 ± 0.03, 0.49 ± 0.03
C=CCC(F)(CN)C(=O)Cl → C=CC/C(=C/N)C(=O)Cl.F: 2.93 ± 0.03, -0.08 ± 0.03